Retro-[2+2] cycloaddition: 6 computed examples (gas phase, electronic energies; products apart; closed-shell steps only)

barrier, reaction energy in kJ/mol
- CC=C=C1COO1 → C=O.CC=C=C=O: 66 ± 8, -230 ± 1
- C=CC1CON1C → C=C/C=N/C.C=O: 153 ± 9, -116 ± 2
- CO[C@H]1O[C@@H](N)[C@@H]1OC → CO/C=C/N.COC=O: 162 ± 3, -3 ± 3
- CC1=NC(C)N1 → CC#N.CC=N: 253 ± 2, -11 ± 2
- C=C1N[C@]2(C)CS[C@]2(F)O1 → C=C1NC(C)=C(F)O1.C=S: 260 ± 3, 170 ± 3
- F[C@]1(P)N[C@H](Cl)[C@@H]1Br → Cl/C=C\Br.N=C(F)P: 263 ± 9, 43 ± 2